Computed reactant, transition state and product (electronic energies, gas phase; ±1.8 kJ/mol)

C=C=CC1CCC1 → C#CC.C1=CCC1

Reactant (Å):
C -0.37 -0.86 2.79
C 0.28 -0.87 1.66
C 0.93 -0.87 0.52
C 0.90 0.23 -0.49
C -0.19 1.30 -0.26
C -1.11 0.52 -1.23
C 0.15 -0.18 -1.79
H -1.38 -1.24 2.86
H 0.08 -0.46 3.69
H 1.54 -1.74 0.28
H 1.92 0.60 -0.65
H -0.53 1.45 0.76
H 0.11 2.26 -0.68
H -1.72 1.10 -1.92
H -1.75 -0.18 -0.69
H 0.08 -1.24 -2.01
H 0.54 0.34 -2.66

Transition state (Å), 248 kJ/mol above it:
C -0.42 -0.32 2.20
C 0.57 -1.15 1.60
C 1.24 -1.12 0.53
C 0.90 0.32 -0.58
C -0.15 1.19 -0.20
C -1.15 0.57 -1.14
C 0.04 -0.25 -1.72
H -1.39 -0.79 2.32
H -0.12 0.15 3.14
H 1.97 -1.73 0.03
H 1.94 0.62 -0.67
H -0.54 0.51 1.40
H -0.11 2.18 0.24
H -1.62 1.25 -1.85
H -1.93 -0.04 -0.67
H -0.07 -1.34 -1.75
H 0.34 0.11 -2.70

Product (Å), at 106 kJ/mol:
C -0.28 -1.11 1.92
C 0.76 -1.88 1.26
C 1.62 -2.53 0.71
C 0.76 1.28 -0.72
C -0.27 2.06 -0.34
C -1.30 1.27 -1.11
C -0.10 0.37 -1.56
H -1.18 -1.71 2.05
H 0.05 -0.77 2.90
H 2.38 -3.09 0.23
H 1.82 1.29 -0.51
H -0.53 -0.23 1.32
H -0.34 2.94 0.29
H -1.80 1.80 -1.92
H -2.05 0.76 -0.51
H -0.15 -0.67 -1.22
H 0.10 0.38 -2.63

Changing bonds at start, saddle and product (Å; atoms numbered as listed): C3–C4 1.50, 1.85, 4.16; C5–H12 1.09, 1.78, 2.84; C1–H12 3.07, 1.16, 1.09


C/[N+](=C\S)[B-](F)(F)F → CN(B(F)F)C(F)S ([1,3] shift of a group)

Reactant (Å):
C -0.93 -0.03 0.78
N 0.02 -0.01 -0.07
C 1.26 0.71 0.17
S -0.87 0.77 2.32
H -1.83 -0.57 0.51
H 2.06 0.17 -0.33
H 1.48 0.77 1.24
H 1.18 1.71 -0.25
H -2.08 0.36 2.69
B -0.13 -0.76 -1.53
F 0.03 0.24 -2.45
F -1.37 -1.32 -1.53
F 0.89 -1.67 -1.55

Transition state (Å), 204 kJ/mol above it:
C -0.97 0.16 0.37
N 0.15 -0.58 0.15
C 1.43 0.00 0.56
S -0.91 1.50 1.48
H -1.92 -0.37 0.35
H 2.22 -0.67 0.24
H 1.46 0.09 1.64
H 1.60 0.98 0.10
H -2.24 1.67 1.51
B -0.05 -0.82 -1.32
F -1.11 0.68 -1.23
F -0.94 -1.73 -1.70
F 0.96 -0.55 -2.13

Product (Å), at 102 kJ/mol:
C -1.07 0.33 0.13
N 0.18 -0.23 -0.24
C 1.37 0.59 0.00
S -1.07 0.78 1.89
H -1.86 -0.38 -0.07
H 2.21 0.14 -0.51
H 1.59 0.65 1.06
H 1.21 1.59 -0.39
H -2.36 1.14 1.90
B 0.25 -1.49 -0.85
F -1.33 1.46 -0.62
F -0.84 -2.21 -1.07
F 1.41 -2.01 -1.21

Bond lengths, start to saddle to product (Å; atoms in order): B10–F11 1.37, 1.84, 3.35; C1–F11 3.38, 1.68, 1.39